Substituent effects on [R]C(CO)OP(=O)(O)O ([1,3] hydrogen shift), calculated (electronic energies, gas phase; lowest routes found; machine-learned potential, ±0.8 kcal/mol)

R = fluoro: O=P(O)(O)OC(F)CO → O=P([O-])([OH2+])OC(F)CO

R,barrier / kcal/mol,reaction energy / kcal/mol
fluoro,47.3,+27.7
methoxycarbonyl,42.9,+26.2
fluoromethyl,52.4,+33.6
dimethylamino,46.2,+31.4
carboxymethyl,51.5,+27.8